Computed reactions, easiest found (gas phase, no zero-point energy; products apart; closed-shell steps only)

Reactant: C=C(BC)CCC
Product: C=C1CCCB1C.[H][H]
Barrier: 36.0 ± 0.5 kcal/mol
Reaction energy: 11.7 ± 0.5 kcal/mol

Reactant: C=C(BC)CCC
Product: BC.C#CCCC
Barrier: 48.9 ± 0.5 kcal/mol
Reaction energy: 48.1 ± 0.5 kcal/mol

Reactant: C=C(BC)CCC
Product: C=C.C=C(C)BC
Barrier: 54.9 ± 0.5 kcal/mol
Reaction energy: 25.0 ± 0.5 kcal/mol

Reactant: C=C(BC)CCC
Product: CBC1CCCC1
Barrier: 86.0 ± 0.5 kcal/mol
Reaction energy: -10.2 ± 0.5 kcal/mol

Reactant: C=C(BC)CCC
Product: C=CBC.C=CC
Barrier: 88.8 ± 0.5 kcal/mol
Reaction energy: 24.3 ± 0.5 kcal/mol

---

Reactant: C/N=C(/O)C(C)(C)O
Product: CNC(=O)C(C)(C)O
Barrier: 30.0 ± 0.6 kcal/mol
Reaction energy: -19.6 ± 0.6 kcal/mol

---

Reactant: COC(C)(C)OC(C)NCN
Product: C/C=N/CN.COC(C)(C)O
Barrier: 44.1 ± 0.8 kcal/mol
Reaction energy: 10.6 ± 0.8 kcal/mol

Reactant: COC(C)(C)OC(C)NCN
Product: C=NC(C)OC(C)(C)OC.N
Barrier: 62.7 ± 0.8 kcal/mol
Reaction energy: 12.7 ± 0.8 kcal/mol

Reactant: COC(C)(C)OC(C)NCN
Product: C=C(C)OC(C)NCN.CO
Barrier: 65.9 ± 0.8 kcal/mol
Reaction energy: 18.8 ± 0.8 kcal/mol

Reactant: COC(C)(C)OC(C)NCN
Product: C.COC(C)(C)O/C=N/CN
Barrier: 91.1 ± 2.1 kcal/mol
Reaction energy: 9.0 ± 0.8 kcal/mol

---

Reactant: CC1=C[C@@](C)(CO)[C@@H](CN)C1
Product: C=O.CC1=C[C@@H](C)C[C@@H]1CN
Barrier: 50.4 ± 0.8 kcal/mol
Reaction energy: 22.3 ± 0.8 kcal/mol

Reactant: CC1=C[C@@](C)(CO)[C@@H](CN)C1
Product: C[C@]12C[C@H](CN)[C@](C)(CO1)C2
Barrier: 74.8 ± 0.8 kcal/mol
Reaction energy: -5.2 ± 0.8 kcal/mol

Reactant: CC1=C[C@@](C)(CO)[C@@H](CN)C1
Product: C.CC1=CC(CN)C(CO)=C1
Barrier: 81.5 ± 0.8 kcal/mol
Reaction energy: 15.2 ± 0.8 kcal/mol

Reactant: CC1=C[C@@](C)(CO)[C@@H](CN)C1
Product: C=O.CC1=C[C@H](C)[C@@H](CN)C1
Barrier: 90.5 ± 0.8 kcal/mol
Reaction energy: 21.9 ± 0.8 kcal/mol

---

Reactant: CCC1(C)CN1C(=S)C#CCl
Product: C=C(CC)C/N=C(\S)C#CCl
Barrier: 28.4 ± 0.8 kcal/mol
Reaction energy: -2.0 ± 0.8 kcal/mol

Reactant: CCC1(C)CN1C(=S)C#CCl
Product: CC/C(C)=[N+]1\CC(Cl)=C=C1[S-]
Barrier: 53.9 ± 0.8 kcal/mol
Reaction energy: 11.3 ± 0.8 kcal/mol

---

Reactant: CNN(C)CN(N)SC
Product: C=N.CNCN(N)SC
Barrier: 68.4 ± 0.6 kcal/mol
Reaction energy: -3.0 ± 0.6 kcal/mol

---

Reactant: C=NCP(#CC#[N+][S-])CC
Product: C=NCC(=C=PCC)N=S
Barrier: 24.0 ± 2.1 kcal/mol
Reaction energy: 0.3 ± 2.1 kcal/mol

Reactant: C=NCP(#CC#[N+][S-])CC
Product: C=NCP(=C=C=NS)=CC
Barrier: 40.8 ± 2.1 kcal/mol
Reaction energy: 15.4 ± 2.1 kcal/mol

Reactant: C=NCP(#CC#[N+][S-])CC
Product: C=NCP1[C@@H](C)[C@@H]1C#[N+][S-]
Barrier: 42.0 ± 2.1 kcal/mol
Reaction energy: -26.6 ± 2.1 kcal/mol

Reactant: C=NCP(#CC#[N+][S-])CC
Product: C=C.C=NCP=C=CN=S
Barrier: 55.3 ± 2.1 kcal/mol
Reaction energy: 30.0 ± 2.1 kcal/mol

Reactant: C=NCP(#CC#[N+][S-])CC
Product: C=NCP1C(=C=NS)C1C
Barrier: 55.4 ± 2.1 kcal/mol
Reaction energy: -9.8 ± 2.1 kcal/mol

Reactant: C=NCP(#CC#[N+][S-])CC
Product: C=NCP(CC)C(=S)C#N
Barrier: 56.2 ± 2.1 kcal/mol
Reaction energy: -51.0 ± 2.1 kcal/mol

---

Reactant: CCC(CC)OC(C)N
Product: CC=N.CCC(O)CC
Barrier: 55.9 ± 0.6 kcal/mol
Reaction energy: 15.7 ± 0.6 kcal/mol

Reactant: CCC(CC)OC(C)N
Product: CC=N.CCC(=O)CC.[H][H]
Barrier: 67.3 ± 0.7 kcal/mol
Reaction energy: 35.0 ± 0.6 kcal/mol

Reactant: CCC(CC)OC(C)N
Product: CC=O.CCC(N)CC
Barrier: 73.2 ± 0.6 kcal/mol
Reaction energy: 12.0 ± 0.6 kcal/mol

Reactant: CCC(CC)OC(C)N
Product: C=COC(CC)CC.N
Barrier: 75.7 ± 0.6 kcal/mol
Reaction energy: 19.5 ± 0.6 kcal/mol

Reactant: CCC(CC)OC(C)N
Product: C.CCC(CC)OC=N
Barrier: 87.3 ± 0.6 kcal/mol
Reaction energy: 7.9 ± 0.6 kcal/mol

Reactant: CCC(CC)OC(C)N
Product: CC(N)=O.CCCCC
Barrier: 101.3 ± 0.6 kcal/mol
Reaction energy: -11.3 ± 0.6 kcal/mol